Isomers, calculated energies in kJ/mol (gas phase, electronic energies; best shapes found; machine-learned potential, ±3 kJ/mol)

COCC(C)B(C)F  0
CBC(C)COCF  201
CBC(F)OCCC  212

CNC(=S)OC(C)C=S  0
C/C=C/SN(C)C(=O)S  1
CCC1OC(=S)N(C)S1  3
CC1CSN(C)C(=S)O1  13
CC(=O)CSN(C)C=S  17
C/C=C/SN(C)C(O)=S  18
C=CCSN(C)C(O)=S  26
CC1C[S+]1N(C)C([O-])=S  143

C#CCC(=C=C)ON=O  0
C#CCC#CC[N+](=O)[O-]  0
C#CCC#CCON=O  6
C#CCC#C/C=[N+](\[O-])O  33
C#CCC#C/C=[N+](/[O-])O  35

CC1=C(F)CC(C)C1  0
C=CC/C(C)=C(\C)F  73
C=C(F)[C@@]1(C)C[C@H]1C  96